Calculated barriers (gas phase, electronic energies; closed-shell steps only; from a machine-learned potential)

CC1(C)[C@@]2(C)CC[O:1][C@@:2]12[OH:3]>>CC1(C)C(C)(CC[OH:1])[C:2]1=[O:3]
broken O1–C2, O3–H4; formed O1–H4
Ea = 47.1 ± 0.4 kcal/mol

C[C:1]1(C)[C@@:2]2(C)[CH2:3][CH2:4][O:5][C@@:6]12O>>C[C:1](C)=[C:2](C)[C:6](O)=[O:5].[CH2:3]=[CH2:4]
broken C1–C6, C2–C3, C4–O5
Ea = 53.4 ± 2.1 kcal/mol

CC1(C)[C@@:1]2(C)C[CH2:2][O:3][C@@:4]12O>>CC(C)([C:1]1(C)C[CH2:2]1)[C:4](O)=[O:3]
broken C1–C4, C2–O3; formed C1–C2
Ea = 74.7 ± 2.1 kcal/mol

ClC/N=C/C#C[CH:2]([OH:1])[OH:3]>>ClC/N=C/C#C[CH:2]=[O:1].[OH2:3]
broken O1–H4, C2–O3; formed O3–H4
Ea = 46.8 ± 0.6 kcal/mol

O[CH:1]([OH:2])[C:3]#C/C=N/CCl>>ClC/N=C/C#[CH:3].O[CH:1]=[O:2]
broken C1–C3, O2–H4; formed C3–H4
Ea = 62.5 ± 0.6 kcal/mol

O[CH:2](C#[C:3]/C=N/CCl)[OH:1]>>O[CH:2]=C=[C:3](/C=N/CCl)[OH:1]
broken O1–C2; formed O1–C3
Ea = 63.7 ± 0.6 kcal/mol

CC[C@@H](C)[C@@:2](N)([BH2:1])[O:3][CH2:4]C>>CCC(C)[C:2](=[NH2+])[BH3-:1].C[CH:4]=[O:3]
broken C2–O3, C4–H5; formed B1–H5
Ea = 29.8 ± 0.7 kcal/mol

O=[C:2]=C(C#CF)[BH2:1]>>O=[CH:2]C(C#CF)=[BH:1]
broken B1–H3; formed C2–H3
Ea = 34.7 ± 0.5 kcal/mol

FC#C[C:2](=C=[O:3])[BH2:1]>>FC#C[C:2]#C[O:3][BH2:1]
broken B1–C2; formed B1–O3
Ea = 40.9 ± 0.5 kcal/mol

O=C=C([BH2:1])[C:2]#[C:3]F>>O=C=C1[BH:1]/[C:2]1=[CH:3]/F
broken B1–H4; formed B1–C2, C3–H4
Ea = 69.2 ± 2.1 kcal/mol

FC#CC([BH2:1])=[C:2]=[O:3]>>FC#CC1=[C:2]([OH:3])[BH:1]1
broken B1–H4; formed B1–C2, O3–H4
Ea = 72.9 ± 0.7 kcal/mol

CC(C)(C)[CH2:1][C:2](C)(CN)[NH2:3]>>CC(C)(C)[CH3:1].C[C:2](CN)=[NH:3]
broken C1–C2, N3–H4; formed C1–H4
Ea = 97.3 ± 0.7 kcal/mol

CC(C)(C)C[C:1](CN)([CH3:2])[NH2:3]>>CC(C)(C)C[C:1](CN)=[NH:3].[CH4:2]
broken C1–C2, N3–H4; formed C2–H4
Ea = 97.3 ± 0.7 kcal/mol

CC(C)(C)C[C:1](C)(N)[CH2:2][NH2:3]>>CC(C)(C)C[CH:1](C)N.[CH2:2]=[NH:3]
broken C1–C2, N3–H4; formed C1–H4
Ea = 101.2 ± 0.7 kcal/mol

CC(C)(C)C[C:1](N)([CH3:2])[CH2:3]N>>CC(C)(C)C/[C:1](N)=[CH:3]\N.[CH4:2]
broken C1–C2, C3–H4; formed C2–H4
Ea = 102.2 ± 2.1 kcal/mol

C=[C:1]=C(F)[C:2]1(O)C[C:3]1(C)[CH3:4]>>C=[CH:1]/C(F)=[C:2](\O)C[C:3](C)=[CH2:4]
broken C2–C3, C4–H5; formed C1–H5
Ea = 45.3 ± 0.7 kcal/mol

CC1(C)C[C:3]1([C:2](F)=C=[CH2:1])[OH:4]>>CC1(C)C[C:3]1=[O:4].F[C:2]#C[CH3:1]
broken C2–C3, O4–H5; formed C1–H5
Ea = 64.1 ± 0.7 kcal/mol

C[C:3]1(C)C[C:2]1(O)C(F)=C=[CH2:1]>>C[CH:3](C)C/[C:2](O)=C(\F)C#[CH:1]
broken C1–H4, C2–C3; formed C3–H4
Ea = 67.7 ± 0.7 kcal/mol

C=C=C(F)[C:1]1([OH:2])C(C)(C)[CH2:3]1>>C=C=C(F)[C:1](C(C)(C)[CH3:3])=[O:2]
broken C1–C3, O2–H4; formed C3–H4
Ea = 72.6 ± 0.7 kcal/mol

CC1(C)C[C:2]1(C(F)=C=[CH2:1])[OH:3]>>CC1(C)C/[C:2]1=C(/F)C#[CH:1].[OH2:3]
broken C1–H4, C2–O3; formed O3–H4
Ea = 76.0 ± 0.8 kcal/mol

CC1(C)CC1(C(F)=[C:2]=[CH2:1])[OH:3]>>CC1(C)CC12C(F)=[C:2]([CH3:1])[O:3]2
broken O3–H4; formed C1–H4, C2–O3
Ea = 76.9 ± 0.8 kcal/mol

CB(C)/[CH:1]=C/[OH:2]>>CB(C)[CH2:1]C=[O:2]
broken O2–H3; formed C1–H3
Ea = 58.2 ± 0.4 kcal/mol

C[B:2]([CH3:1])/[CH:3]=[CH:4]/O>>C[B:2]1[C@H:3]([CH3:1])[C@@H:4]1O
broken C1–B2; formed C1–C3, B2–C4
Ea = 71.0 ± 0.4 kcal/mol

C[B:1](C)/[CH:2]=[CH:3]/[OH:4]>>C[B:1](C)[OH:4].[CH:2]#[CH:3]
broken B1–C2, C3–O4; formed B1–O4
Ea = 76.6 ± 0.4 kcal/mol

CB(C)/[CH:1]=[CH:2]/[OH:3]>>CB(C)[C:1]#[CH:2].[OH2:3]
broken C1–H4, C2–O3; formed O3–H4
Ea = 77.3 ± 0.4 kcal/mol

CB(C)/C=[CH:1]/[OH:2]>>CB(C)C=[C:1]=[O:2].[H:3][H:4]
broken C1–H3, O2–H4; formed H3–H4
Ea = 87.2 ± 0.4 kcal/mol

CCC(=O)C(=[CH2:1])[NH:2][OH:3]>>CCC(=O)C([CH2:1][OH:3])=[NH:2]
broken N2–O3; formed C1–O3
Ea = 53.4 ± 0.6 kcal/mol

C=C(N[OH:1])[C:2](CC)=[O:3]>>C=C1N[O:1][C:2]1(CC)[OH:3]
broken O1–H4; formed O1–C2, O3–H4
Ea = 58.1 ± 0.6 kcal/mol

CCC(=O)C(=[CH2:1])[NH:2]O>>CCC(=O)/C([CH3:1])=[N:2]\O
broken N2–H3; formed C1–H3
Ea = 59.3 ± 0.6 kcal/mol

CCC(C(NO)=[CH2:1])=[O:2]>>CCC1=C(NO)[CH2:1][O:2]1
formed C1–O2
Ea = 60.4 ± 0.6 kcal/mol

C=[C:1]([NH:2][OH:3])[C:4](=O)CC>>C=[C:1]=[NH:2].CC[C:4](=O)[OH:3]
broken C1–C4, N2–O3; formed O3–C4
Ea = 63.9 ± 0.6 kcal/mol

C=[C:1]([NH:2]O)[C:3](=O)CC>>C=[C:1]=[N:2]O.CC[CH:3]=O
broken C1–C3, N2–H4; formed C3–H4
Ea = 100.3 ± 2.1 kcal/mol

C/C(=N/[O:1]C)[O:2][CH2:3]N>>C/C(=N/[O+:1](C)[CH2:3]N)[O-:2]
broken O2–C3; formed O1–C3
Ea = 37.6 ± 0.6 kcal/mol

CP[C:2]1([CH2:3][OH:4])C/C1=[CH:1]/C>>CP[C:2]1=C([CH2:1]C)C1.[CH2:3]=[O:4]
broken C2–C3, O4–H5; formed C1–H5
Ea = 53.2 ± 0.6 kcal/mol

CC(=C=[C:2]1P(Br)C[O:3]1)[SH:1]>>CC(C#[C:2]P(Br)C[OH:3])=[S:1]
broken S1–H4, C2–O3; formed O3–H4
Ea = 39.8 ± 0.6 kcal/mol

CC(S)=C=[C:1]1[O:2][CH2:3][P:4]1Br>>Br[P:4]=[CH2:3].CC(S)=C=[C:1]=[O:2]
broken C1–P4, O2–C3
Ea = 44.7 ± 2.1 kcal/mol

SC(=C=[C:2]1OC[P:3]1Br)[CH3:1]>>SC(C#[C:2]OC[PH:3]Br)=[CH2:1]
broken C1–H4, C2–P3; formed P3–H4
Ea = 56.5 ± 0.6 kcal/mol

O[C@H]1[C@H]2C[C@@H]([CH2:1]1)[C@@H:2]([F:3])C2>>O[C@H]1[C@H]2C[C@H]3[C@@H:1]1[C@H:2]3C2.[FH:3]
broken C1–H4, C2–F3; formed C1–C2, F3–H4
Ea = 73.8 ± 0.6 kcal/mol

F[C@H]1C[C@@H]2C[C@H]1[CH2:3][C@H:2]2[OH:1]>>F[C@H]1C[C@@H]([CH:2]=[O:1])C[C@H]1[CH3:3]
broken O1–H4, C2–C3; formed C3–H4
Ea = 83.2 ± 0.6 kcal/mol

F[C@H]1C[C@@H:3]2C[C@H]1C[C@H:2]2[OH:1]>>F[C@H]1C[CH2:3]C[C@H]1C[CH:2]=[O:1]
broken O1–H4, C2–C3; formed C3–H4
Ea = 85.0 ± 0.6 kcal/mol

O[C@@H]1C[C@H]2[C@@H](F)[CH2:3][C@@H:2]1[CH2:1]2>>O[C@@H]1C[C@H]([CH3:1])[C@@H](F)[CH:3]=[CH:2]1
broken C1–C2, C3–H4; formed C1–H4
Ea = 117.5 ± 0.7 kcal/mol